Ring opening, calculated reaction energy and barrier (gas phase, electronic energies; machine-learned potential)

(reaction energy, barrier; kcal/mol)
Cl[C@H]1C2=C[C@H]1NO2 | Cl/C=C1/C=CNO1 | -109.6 ± 2.1 | 5.8 ± 2.1
O=C=C1NOBC1O | N=C(C#[O+])C(O)[BH-]=O | 4.9 ± 0.6 | 12.6 ± 0.6
NC1=NOS1 | NC(=S)N=O | -11.4 ± 0.4 | 25.1 ± 2.0
CCN1CC(C(C)=O)=C1O | C=C(C(C)=O)/C(O)=N/CC | -15.3 ± 0.7 | 26.7 ± 0.7
C=C(O)C1=C(Cl)C(C)(C=O)C1 | C=C(O)C(=C)/C(Cl)=C(/C)C=O | -5.7 ± 0.8 | 27.5 ± 0.8
C#CC1(CO)OOS1 | C#CC([S-])(CO)[O+]=O | 22.0 ± 2.1 | 27.8 ± 2.1